Calculated reactions, lowest barriers found (electronic energies, gas phase; reactants and products apart)

Reactant: C1CC1C1CS1.C=P
Product: C1PC(C2CC2)CS1
Barrier: 158 ± 9 kJ/mol
Reaction energy: -183 ± 2 kJ/mol

Reactant: C1CC1C1CS1.C=P
Product: C=PCC(S)C1CC1
Barrier: 188 ± 9 kJ/mol
Reaction energy: -97 ± 2 kJ/mol

* * *

Reactant: FC(F)(F)OC1CS1
Product: FC(F)(F)O/C=C/S
Barrier: 229 ± 9 kJ/mol
Reaction energy: 10 ± 2 kJ/mol

Reactant: FC(F)(F)OC1CS1
Product: C=C(S)OC(F)(F)F
Barrier: 258 ± 9 kJ/mol
Reaction energy: 14 ± 2 kJ/mol

Reactant: FC(F)(F)OC1CS1
Product: FC1CS1.O=C(F)F
Barrier: 274 ± 2 kJ/mol
Reaction energy: 48 ± 2 kJ/mol

Reactant: FC(F)(F)OC1CS1
Product: FC(F)(F)OCC=S
Barrier: 275 ± 2 kJ/mol
Reaction energy: 11 ± 2 kJ/mol

Reactant: FC(F)(F)OC1CS1
Product: C=CSOC(F)(F)F
Barrier: 315 ± 9 kJ/mol
Reaction energy: 53 ± 2 kJ/mol

* * *

Reactant: Br.FC(F)(F)C1CS1
Product: FC(F)(F)C(S)CBr
Barrier: 166 ± 2 kJ/mol
Reaction energy: -66 ± 2 kJ/mol

Reactant: Br.FC(F)(F)C1CS1
Product: FC(F)(F)C(Br)CS
Barrier: 194 ± 2 kJ/mol
Reaction energy: -62 ± 2 kJ/mol

* * *

Reactant: CC#CC1CS1.CNC
Product: CC#CC(S)CN(C)C
Barrier: 174 ± 3 kJ/mol
Reaction energy: -76 ± 3 kJ/mol

* * *

Reactant: COC(=O)C1CS1.Nc1ccccc1
Product: CO[C@@](O)(Nc1ccccc1)[C@@H]1CS1
Barrier: 176 ± 4 kJ/mol
Reaction energy: 22 ± 4 kJ/mol

Reactant: COC(=O)C1CS1.Nc1ccccc1
Product: CO[C@@]1([C@@H]2CS2)O[C@H]2C=C[C@]1(N)C=C2
Barrier: 250 ± 4 kJ/mol
Reaction energy: 185 ± 4 kJ/mol

Reactant: COC(=O)C1CS1.Nc1ccccc1
Product: C1CS1.COC(=O)Nc1ccccc1
Barrier: 317 ± 4 kJ/mol
Reaction energy: -23 ± 4 kJ/mol

* * *

Reactant: Cc1ocnc1C(C)(Br)C=S
Product: Br.C=C(C=S)c1ncoc1C
Barrier: 167 ± 3 kJ/mol
Reaction energy: 66 ± 3 kJ/mol

Reactant: Cc1ocnc1C(C)(Br)C=S
Product: C=C1OC=[N+]=C1C(C)(Br)C[S-]
Barrier: 237 ± 9 kJ/mol
Reaction energy: 170 ± 9 kJ/mol

Reactant: Cc1ocnc1C(C)(Br)C=S
Product: Cc1o[c-][nH+]c1C(C)(Br)C=S
Barrier: 316 ± 3 kJ/mol
Reaction energy: 130 ± 3 kJ/mol

* * *

Reactant: C=CC(=C)C.CC(=O)C1CS1
Product: C=C=C(C)C[C@@](C)(O)[C@@H]1CS1
Barrier: 178 ± 3 kJ/mol
Reaction energy: -3 ± 3 kJ/mol

Reactant: C=CC(=C)C.CC(=O)C1CS1
Product: C=C[C@@H](C)COC(=C)[C@@H]1CS1
Barrier: 204 ± 3 kJ/mol
Reaction energy: 23 ± 3 kJ/mol

Reactant: C=CC(=C)C.CC(=O)C1CS1
Product: C=C(C)CCO/C(C)=C1\CS1
Barrier: 218 ± 3 kJ/mol
Reaction energy: 31 ± 3 kJ/mol

Reactant: C=CC(=C)C.CC(=O)C1CS1
Product: C/C=C(/C)CC1(C(C)=O)CS1
Barrier: 232 ± 9 kJ/mol
Reaction energy: -97 ± 3 kJ/mol

* * *

Reactant: C=CC(N=C)OCO
Product: C=N/C=C/C.O=CO
Barrier: 175 ± 2 kJ/mol
Reaction energy: -56 ± 2 kJ/mol

Reactant: C=CC(N=C)OCO
Product: C=C/C=N/C.O=CO
Barrier: 176 ± 2 kJ/mol
Reaction energy: -61 ± 2 kJ/mol

Reactant: C=CC(N=C)OCO
Product: C=CC(O)N=C.C=O
Barrier: 204 ± 2 kJ/mol
Reaction energy: 70 ± 2 kJ/mol

Reactant: C=CC(N=C)OCO
Product: C=C/C=N/CO.C=O
Barrier: 256 ± 2 kJ/mol
Reaction energy: 47 ± 2 kJ/mol

Reactant: C=CC(N=C)OCO
Product: C#C.C/N=C\OCO
Barrier: 294 ± 2 kJ/mol
Reaction energy: 131 ± 2 kJ/mol

Reactant: C=CC(N=C)OCO
Product: OCOC1=NCCC1
Barrier: 340 ± 9 kJ/mol
Reaction energy: -155 ± 2 kJ/mol